Easiest reactions found, calculated (gas phase, no zero-point energy; relative to separate molecules; products apart, ions in contact; closed-shell steps only; from a machine-learned potential)

Reactions of C=C(C)C(Cl)CC[O-]
1. C=C(C)C1CCO1.[Cl-]; Ea = 8.8 ± 0.6 kcal/mol; energy change -20.8 ± 0.6 kcal/mol  (loss of chloride)
2. C=C([CH2-])C(Cl)CCO; Ea = 10.0 ± 0.6 kcal/mol; energy change 6.8 ± 0.6 kcal/mol  ([1,6] hydrogen shift)
3. [CH2-]/C(C)=C(/Cl)CCO; Ea = 12.2 ± 0.6 kcal/mol; energy change 3.8 ± 0.6 kcal/mol  ([1,4] hydrogen shift)
4. C=CC(=C)C.C=O.[Cl-]; Ea = 15.5 ± 0.6 kcal/mol; energy change -18.4 ± 0.6 kcal/mol
5. [CH-]=C(C)C(Cl)CCO; Ea = 17.1 ± 0.6 kcal/mol; energy change 13.8 ± 0.6 kcal/mol  ([1,6] hydrogen shift)
6. C[C-]1COCCC1Cl; Ea = 18.3 ± 0.6 kcal/mol; energy change 16.8 ± 0.6 kcal/mol  (ring closure (ring of 6))
7. C=C(C)/C=C/CO.[Cl-]; Ea = 32.4 ± 0.6 kcal/mol; energy change -37.9 ± 0.6 kcal/mol  (loss of chloride)

Reactions of C/N=C/C=C\C#CF
1. CN1C=CC=C=C1F; Ea = 12.5 ± 0.6 kcal/mol; energy change -25.4 ± 0.6 kcal/mol  (ring closure (ring of 6))
2. CN=C=CC=C=CF; Ea = 41.8 ± 0.6 kcal/mol; energy change -6.3 ± 0.6 kcal/mol  ([1,5] hydrogen shift)

Reactions of C=C(Br)C#CS.NPCSC=O
1. C=C(Br)C(=C=S)C(O)SCPN; Ea = 14.2 ± 0.9 kcal/mol; energy change -19.3 ± 0.8 kcal/mol  (addition)
2. NPCSC1CC(Br)=C=C(S)O1; Ea = 39.3 ± 0.8 kcal/mol; energy change 3.4 ± 0.8 kcal/mol  ([4+2] cycloaddition)
3. NPCSC1OCC(Br)=C=C1S; Ea = 39.5 ± 0.8 kcal/mol; energy change 4.6 ± 0.8 kcal/mol  ([4+2] cycloaddition)
4. CC(Br)=C=C=[SH+].NPCS[C][O-]; Ea = 42.1 ± 2.2 kcal/mol; energy change 37.4 ± 2.2 kcal/mol  (hydrogen transfer between molecules)
5. NPCSCC(Br)=C=C(S)C=O; Ea = 44.9 ± 0.8 kcal/mol; energy change -18.7 ± 0.8 kcal/mol

Reactions of CCN(C)C1(C)CC1
1. CC[NH+](C)C1(C)[CH-]C1; Ea = 69.1 ± 0.6 kcal/mol; energy change 65.2 ± 0.6 kcal/mol  ([1,3] hydrogen shift)
2. C/C=C(\C)N(C)CC; Ea = 69.4 ± 0.6 kcal/mol; energy change -8.8 ± 0.6 kcal/mol
3. C=C1CC1.CCNC; Ea = 71.1 ± 0.6 kcal/mol; energy change 33.4 ± 0.6 kcal/mol